Reactions found by calculation (gas phase, electronic energies; products apart; closed-shell steps only; from a machine-learned potential)

CO[CH:1](OC=C=NN)[BH:2][PH2:3]>>CO[CH2:1]OC=C=NN.[BH:2]=[PH:3]
broken C1–B2, P3–H4; formed C1–H4
activation energy 229 ± 3 kJ/mol, reaction energy 119 ± 3 kJ/mol


CC(C)(ON)[CH:1]1[CH2:2][O:3]1>>CC(C)(ON)[C:1]([CH3:2])=[O:3]
broken C1–H4, C2–O3; formed C2–H4
activation energy 249 ± 9 kJ/mol, reaction energy -119 ± 2 kJ/mol

CC(C)(ON)[CH:1]1O[CH2:2]1>>CC(C)(ON)/[CH:1]=[O+]\[CH2-:2]
broken C1–C2
activation energy 262 ± 9 kJ/mol, reaction energy 190 ± 2 kJ/mol

C[C:2](C1CO1)([CH3:1])[O:3]N>>C[C:2](C1CO1)=[CH2:1].N[OH:3]
broken C1–H4, C2–O3; formed O3–H4
activation energy 270 ± 2 kJ/mol, reaction energy 80 ± 2 kJ/mol


CC1=NC[C@@H]([O:1][CH2:2][NH2:3])C[C@H]1[SiH3]>>CC1=NC[C@@H]([OH:1])C[C@H]1[SiH3].[CH2:2]=[NH:3]
broken O1–C2, N3–H4; formed O1–H4
activation energy 243 ± 3 kJ/mol, reaction energy 70 ± 3 kJ/mol


C=C([C@@H](Cl)OCC)[C@H:1]([NH2:2])[OH:3]>>C=C(C(Cl)OCC)[CH:1]=[O:3].[NH3:2]
broken C1–N2, O3–H4; formed N2–H4
activation energy 189 ± 3 kJ/mol, reaction energy 34 ± 3 kJ/mol

C[CH2:4][O:3][C@H:2](Cl)C([C@H](N)O)=[CH2:1]>>C[CH:4]=[O:3].NC(O)/C([CH3:1])=[CH:2]/Cl
broken C2–O3, C4–H5; formed C1–H5
activation energy 215 ± 3 kJ/mol, reaction energy 27 ± 3 kJ/mol

C=C([C@@H](Cl)OCC)[C@H:1]([NH2:2])[OH:3]>>C=C(C(Cl)OCC)[CH:1]=[NH:2].[OH2:3]
broken C1–O3, N2–H4; formed O3–H4
activation energy 221 ± 3 kJ/mol, reaction energy 53 ± 3 kJ/mol

C=C([C@H](N)O)[C@@H](Cl)[O:1][CH2:2][CH3:3]>>C=C([C@H](N)O)[C@@H](Cl)[OH:1].[CH2:2]=[CH2:3]
broken O1–C2, C3–H4; formed O1–H4
activation energy 295 ± 3 kJ/mol, reaction energy 70 ± 3 kJ/mol


CO[C:1]1([S:2]C(C)=[O:3])CCO[CH2:4]1>>CC(=[S:2])[OH:3].CO[C:1]1=[CH:4]OCC1
broken C1–S2, C4–H5; formed O3–H5
activation energy 175 ± 3 kJ/mol, reaction energy 95 ± 3 kJ/mol

COC1(SC([CH3:1])=[O:2])CCOC1>>COC1(SC(=[CH2:1])[OH:2])CCOC1
broken C1–H3; formed O2–H3
activation energy 295 ± 3 kJ/mol, reaction energy 62 ± 3 kJ/mol

CO[C:1]1([S:2][C:3](C)=O)COC[CH2:4]1>>CO[C:1](COC[CH2:4][C:3](C)=O)=[S:2]
broken C1–C4, S2–C3; formed C3–C4
activation energy 334 ± 3 kJ/mol, reaction energy 14 ± 3 kJ/mol

COC1(SC(C)=O)C[O:3][CH2:2][CH2:1]1>>COC(C[OH:3])(SC(C)=O)[CH:1]=[CH2:2]
broken C1–H4, C2–O3; formed O3–H4
activation energy 339 ± 3 kJ/mol, reaction energy 48 ± 3 kJ/mol


C[CH:1](N)[O:2][N:3]=C=[S:4]>>C(#[N:3])[SH:4].C[C:1](N)=[O:2]
broken C1–H5, O2–N3; formed S4–H5
activation energy 130 ± 2 kJ/mol, reaction energy -189 ± 2 kJ/mol

CC(N)[O:1][N:2]=C=[S:3]>>CC(N)[O:1][S:3]C#[N:2]
broken O1–N2; formed O1–S3
activation energy 153 ± 9 kJ/mol, reaction energy -110 ± 2 kJ/mol

C[CH:1]([NH2:2])[O:3]N=[C:4]=S>>C[CH:1]=[NH:2].S=[CH:4]N=[O:3]
broken C1–O3, N2–H5; formed C4–H5
activation energy 239 ± 2 kJ/mol, reaction energy 173 ± 9 kJ/mol


C/C(=[CH:1]\C)[C:2](=N)[P:3](F)[NH2:4]>>CC([CH2:1]C)=[C:2]=N.F[P:3]=[NH:4]
broken C2–P3, N4–H5; formed C1–H5
activation energy 221 ± 3 kJ/mol, reaction energy 142 ± 3 kJ/mol

C/C=C(\C)C(=N)[P:1]([NH2:2])[F:3]>>C/C=C(\C)C(=N)[P:1]=[NH:2].[FH:3]
broken P1–F3, N2–H4; formed F3–H4
activation energy 288 ± 3 kJ/mol, reaction energy 206 ± 3 kJ/mol

C/[CH:1]=[C:2](\C)C(=N)P(F)[NH2:3]>>C[C@@H:1]1[C@@H:2](C)C(=N)P(F)[NH:3]1
broken N3–H4; formed C1–N3, C2–H4
activation energy 329 ± 3 kJ/mol, reaction energy -43 ± 3 kJ/mol


C[CH:1]1[O:2][C:3](=O)[C:4]1(C)C>>C[CH:1]=[C:4](C)C.O=[C:3]=[O:2]
broken C1–O2, C3–C4
activation energy 168 ± 1 kJ/mol, reaction energy -41 ± 2 kJ/mol

C[CH:1]1[O:2][C:3](=O)[C:4]1(C)C>>C[C:4](C)=[C:3]=O.C[CH:1]=[O:2]
broken C1–C4, O2–C3
activation energy 253 ± 1 kJ/mol, reaction energy 147 ± 1 kJ/mol